Isomers, calculated energies in kcal/mol (gas phase, no zero-point energy; best shapes found; ±0.6 kcal/mol)

CC1(C(=O)C#N)C2N=[PH]21 < N#C/C([O-])=C1/CC=[NH+]P1 < N#CC(=O)C(=P)CC=N < N#CC(=O)[C@@]12C[C@@H]1NP2 < N#CC(=O)[C@@]12[CH-][C@@H]1[NH2+]P2
0.0, 2.3, 2.4, 8.7, 62.0